Easiest reactions found, calculated (gas phase, electronic energies; reactants and products apart; closed-shell steps only)

{
  "reactant": "CN(C)C.COO",
  "reactions_ev": [
    {
      "product": "CO.C[N+](C)(C)[O-]",
      "barrier": 1.32,
      "reaction_energy": -0.65,
      "error": 0.02
    },
    {
      "product": "CNC.COOC",
      "barrier": 2.99,
      "reaction_energy": 0.14,
      "error": 0.02
    }
  ]
}
{
  "reactant": "CC1=C(N)C(S)(Cl)C1",
  "reactions_ev": [
    {
      "product": "CC1=C(N)C(=S)C1.Cl",
      "barrier": 1.26,
      "reaction_energy": 0.34,
      "error": 0.02,
      "type": "loss of hydrogen chloride"
    },
    {
      "product": "C=C(C)/C(N)=C(\\S)Cl",
      "barrier": 1.51,
      "reaction_energy": -0.14,
      "error": 0.02,
      "type": "ring opening"
    },
    {
      "product": "C=C(C)/C(N)=C(/S)Cl",
      "barrier": 1.7,
      "reaction_energy": -0.09,
      "error": 0.02,
      "type": "ring opening"
    },
    {
      "product": "C[C@@H]1C[C@@]2(Cl)S[C@@]12N",
      "barrier": 1.88,
      "reaction_energy": 0.09,
      "error": 0.02
    },
    {
      "product": "C=C1CC(Cl)=C1N.S",
      "barrier": 2.64,
      "reaction_energy": 0.98,
      "error": 0.03,
      "type": "loss of hydrogen sulfide"
    },
    {
      "product": "CC(=C=N)CC(S)Cl",
      "barrier": 4.05,
      "reaction_energy": 0.25,
      "error": 0.02
    }
  ]
}
{
  "reactant": "CC1(C)OS1.CC1C(N)=C1N",
  "reactions_ev": [
    {
      "product": "CC(C)=O.CC1C(N)=C1[NH2+][S-]",
      "barrier": 0.38,
      "reaction_energy": -0.06,
      "error": 0.04
    },
    {
      "product": "CC(C)=O.C[C@@H]1[C@]2(N)S[C@]12N",
      "barrier": 0.95,
      "reaction_energy": -1.72,
      "error": 0.09
    },
    {
      "product": "C[C@@H]1C(=N)[C@]1(N)SC(C)(C)O",
      "barrier": 0.95,
      "reaction_energy": -2.48,
      "error": 0.09
    }
  ]
}
{
  "reactant": "C=CC(=O)CBr.CC(=N)N=S",
  "reactions_ev": [
    {
      "product": "C=CC1(CBr)NC(C)=NSO1",
      "barrier": 0.06,
      "reaction_energy": -1.63,
      "error": 0.09,
      "type": "[4+2] cycloaddition"
    },
    {
      "product": "CC1=NSCC(C(=O)CBr)N1",
      "barrier": 0.72,
      "reaction_energy": -2.67,
      "error": 0.1,
      "type": "[4+2] cycloaddition"
    },
    {
      "product": "C/C(N)=N/S/C=C\\C(=O)CBr",
      "barrier": 0.84,
      "reaction_energy": -2.35,
      "error": 0.09,
      "type": "addition"
    },
    {
      "product": "CC1(N=S)CC=C(CBr)ON1",
      "barrier": 1.76,
      "reaction_energy": 0.43,
      "error": 0.09,
      "type": "[4+2] cycloaddition"
    }
  ]
}
{
  "reactant": "CC(F)N/N=C\\O",
  "reactions_ev": [
    {
      "product": "C/C=[NH+]/N=C\\[O-].F",
      "barrier": 0.48,
      "reaction_energy": 0.52,
      "error": 0.02,
      "type": "loss of hydrogen fluoride"
    },
    {
      "product": "C/C=N\\N=C/O.F",
      "barrier": 1.93,
      "reaction_energy": 0.26,
      "error": 0.02,
      "type": "loss of hydrogen fluoride"
    },
    {
      "product": "CC(=N)F.N=CO",
      "barrier": 3.27,
      "reaction_energy": -0.5,
      "error": 0.02
    },
    {
      "product": "C.O/C=N\\N=C\\F",
      "barrier": 4.21,
      "reaction_energy": 0.57,
      "error": 0.09,
      "type": "loss of methane"
    }
  ]
}
{
  "reactant": "CC1=C(N(C)O)CC1",
  "reactions_ev": [
    {
      "product": "CC1CC/C1=[N+](\\C)[O-]",
      "barrier": 1.54,
      "reaction_energy": -0.19,
      "error": 0.02,
      "type": "[1,4] hydrogen shift"
    },
    {
      "product": "C=C(C)C(=C)N(C)O",
      "barrier": 1.59,
      "reaction_energy": -0.25,
      "error": 0.02,
      "type": "ring opening"
    }
  ]
}
{
  "reactant": "C=C(O)O/C(=C\\S)OC",
  "reactions_ev": [
    {
      "product": "C=C=O.COC(=O)CS",
      "barrier": 0.9,
      "reaction_energy": -0.72,
      "error": 0.03,
      "type": "loss of ketene"
    },
    {
      "product": "CO[C@@]1(C=S)O[C@@]1(C)O",
      "barrier": 1.23,
      "reaction_energy": -0.08,
      "error": 0.03
    },
    {
      "product": "COC1=CSC(C)(O)O1",
      "barrier": 1.36,
      "reaction_energy": -1.0,
      "error": 0.03
    },
    {
      "product": "CO/C(=C/S)OC(C)=O",
      "barrier": 2.26,
      "reaction_energy": -1.13,
      "error": 0.03,
      "type": "[1,3] hydrogen shift"
    }
  ]
}
{
  "reactant": "CO/C=N/C(=N)N",
  "reactions_ev": [
    {
      "product": "COC1N=C(N)N1",
      "barrier": 1.74,
      "reaction_energy": 0.87,
      "error": 0.02,
      "type": "ring closure (ring of 4)"
    },
    {
      "product": "CO/C=[NH+]/C(=N)[NH-]",
      "barrier": 2.17,
      "reaction_energy": 1.47,
      "error": 0.02,
      "type": "[1,3] hydrogen shift"
    },
    {
      "product": "CO/C=N/C#N.N",
      "barrier": 2.91,
      "reaction_energy": 0.7,
      "error": 0.02,
      "type": "loss of ammonia"
    },
    {
      "product": "COC=N.N#CN",
      "barrier": 2.98,
      "reaction_energy": 0.82,
      "error": 0.02
    }
  ]
}
{
  "reactant": "C#C/C(=C/C(C)CCl)PF",
  "reactions_ev": [
    {
      "product": "C#C/C(CC(C)CCl)=P\\F",
      "barrier": 2.01,
      "reaction_energy": -0.34,
      "error": 0.03,
      "type": "[1,3] hydrogen shift"
    },
    {
      "product": "C=C1/C(=C/C(C)CCl)P1F",
      "barrier": 2.42,
      "reaction_energy": -0.17,
      "error": 0.09
    },
    {
      "product": "C#C/C(=C/C(=C)C)PF.Cl",
      "barrier": 2.68,
      "reaction_energy": 0.68,
      "error": 0.03,
      "type": "loss of hydrogen chloride"
    },
    {
      "product": "C=C=C(PF)[C@@H]1C[C@H]1CCl",
      "barrier": 3.32,
      "reaction_energy": 0.17,
      "error": 0.03
    },
    {
      "product": "C=C=C(PF)[C@@H]1[C@@H](C)[C@@H]1Cl",
      "barrier": 3.45,
      "reaction_energy": 0.18,
      "error": 0.03
    },
    {
      "product": "C=C=C(/C=C(/C)CCl)PF",
      "barrier": 3.46,
      "reaction_energy": -0.2,
      "error": 0.03,
      "type": "[1,5] hydrogen shift"
    }
  ]
}
{
  "reactant": "N#CC12CC[B-]1(C[SiH3])[NH2+]2",
  "reactions_ev": [
    {
      "product": "N#CC1=CC[BH-](C[SiH3])[NH2+]1",
      "barrier": 2.02,
      "reaction_energy": -0.37,
      "error": 0.03
    },
    {
      "product": "NC1=C=NB(C[SiH3])CC1",
      "barrier": 2.19,
      "reaction_energy": 0.73,
      "error": 0.03
    }
  ]
}
{
  "reactant": "C#CSNC.O=C1CC2NN12",
  "reactions_ev": [
    {
      "product": "C=C(OC1=CC2NN12)SNC",
      "barrier": 1.85,
      "reaction_energy": -0.14,
      "error": 0.03,
      "type": "addition"
    },
    {
      "product": "CNS/C=C/OC1=CC2NN12",
      "barrier": 2.27,
      "reaction_energy": -0.06,
      "error": 0.03,
      "type": "addition"
    },
    {
      "product": "CNS[C]CC12CC(=O)N1N2",
      "barrier": 2.7,
      "reaction_energy": -0.18,
      "error": 0.03,
      "type": "addition"
    }
  ]
}
{
  "reactant": "CCC#CF.ClCC1=NN1",
  "reactions_ev": [
    {
      "product": "CC/C=C(\\F)N1N=C1CCl",
      "barrier": 0.75,
      "reaction_energy": -2.22,
      "error": 0.03,
      "type": "addition"
    },
    {
      "product": "CC/C(=C\\F)N1N=C1CCl",
      "barrier": 0.99,
      "reaction_energy": -2.12,
      "error": 0.03,
      "type": "addition"
    },
    {
      "product": "CC=C=C(F)N1NC1CCl",
      "barrier": 1.01,
      "reaction_energy": -2.02,
      "error": 0.03,
      "type": "addition"
    }
  ]
}